Easiest computed reactions found for N=COC(F)(F)F, by partner (gas phase, electronic energies; reactants and products apart; ±3 kJ/mol)

dimethylborane: CB(C)NCOC(F)(F)F, barrier 41 kJ/mol, ΔE -242 kJ/mol
cyclopentadiene: FC(F)(F)O[C@H]1N[C@@H]2C=C[C@H]1C2, barrier 98 kJ/mol, ΔE -69 kJ/mol
hydrogen fluoride: N=CF.OC(F)(F)F, barrier 149 kJ/mol, ΔE -4 kJ/mol
hydroxylamine: N=C[NH2+][O-].OC(F)(F)F, barrier 99 kJ/mol, ΔE 74 kJ/mol
hydrazine: N=CNN.OC(F)(F)F, barrier 98 kJ/mol, ΔE -63 kJ/mol
methanethiol: CSC(N)OC(F)(F)F, barrier 152 kJ/mol, ΔE -71 kJ/mol
silane: FC(F)(F)OCN[SiH3], barrier 219 kJ/mol, ΔE -152 kJ/mol
phosphaethene: CP/N=C/OC(F)(F)F, barrier 139 kJ/mol, ΔE -131 kJ/mol
hydrogen chloride: NC(Cl)OC(F)(F)F, barrier 72 kJ/mol, ΔE -46 kJ/mol
pyrrole: N[C@H](OC(F)(F)F)[C@H]1C=CN=C1, barrier 165 kJ/mol, ΔE -16 kJ/mol